Isomers, calculated energies in kcal/mol (gas phase, no zero-point energy; best shapes found; ±0.6 kcal/mol)

| isomer | energy |
|---|---|
| CC(OC(=O)C=S)C(=O)F | 0.0 |
| CC(F)C(=O)OC(=O)C=S | 8.1 |
| CC1=C(F)OC(S)C(=O)O1 | 14.1 |
| CC(OC(O)=C=S)C(=O)F | 33.1 |
| C[C@@H]1OC(=C=S)O[C@@]1(O)F | 33.7 |

| isomer | energy |
|---|---|
| CC(C)(C)[NH2+]CC=O | 0.0 |
| CC(C)(C)[NH2+]C1CO1 | 24.2 |
| CC(C)(C)[NH2+][C-]1C[OH+]1 | 81.3 |

| isomer | energy |
|---|---|
| CC(=O)OCC(C)F | 0.0 |
| C[C@H]1OC[C@@H](F)CO1 | 19.7 |
| C=C(F)COC(C)O | 29.6 |
| C=COCC(F)CO | 37.1 |
| C[C]OCC(F)CO | 74.5 |

| isomer | energy |
|---|---|
| CSC[C@@H]1S[C@]1(C)O | 0.0 |
| CSC[C@@H]1S[C@@]1(C)O | 0.7 |
| CS/C=C/C(C)(O)S | 3.8 |

| isomer | energy |
|---|---|
| C=NC1(C)CCN1C | 0.0 |
| C/N=C/C1CCN1C | 3.5 |
| C=NC1(CC)CN1C | 7.9 |
| CNCC1=CCN1C | 15.7 |
| CN1CCC12CN2C | 19.4 |

| isomer | energy |
|---|---|
| N/C=C1/C[C@@H](N)O[C@@H]1Br | 0.0 |
| C[C@@]1(CN)N=CO[C@H]1Br | 0.9 |
| NC/C(=C/Br)CNC=O | 2.8 |
| NC/C(=C\Br)CNC=O | 3.0 |
| C=C(CN)C(Br)OC=N | 19.4 |
| C[C@@]1([C@H](Br)OC=N)CN1 | 26.0 |